Computed reactions and their energies (gas phase, electronic energies; products apart, ions in contact; closed-shell steps only; from a machine-learned potential)

**C=C([O-])CO**
→ CC(=O)C[O-]: reaction energy 44 ± 1 kJ/mol
→ C=C(O)[CH-]O: reaction energy 177 ± 1 kJ/mol
→ C/C([O-])=C/O: reaction energy 15 ± 1 kJ/mol
→ [CH-]=C(O)CO: reaction energy 192 ± 1 kJ/mol
→ O.[O-]C1=CC1: reaction energy 132 ± 1 kJ/mol
→ C#C[O-].CO: reaction energy 94 ± 1 kJ/mol
→ C=C1CO1.[OH-]: reaction energy 255 ± 1 kJ/mol
→ C=C[O-].C=O: reaction energy 79 ± 1 kJ/mol
→ C=C([O-])C=O.[H][H]: reaction energy 93 ± 1 kJ/mol
→ [O-]/C=C\CO: reaction energy 17 ± 1 kJ/mol

* * *

**NO[C@@]12C[C@]1(F)CS2**
→ NOC1=CC1(F)CS: reaction energy 61 ± 2 kJ/mol
→ NOC1=C(F)CSC1: reaction energy -106 ± 2 kJ/mol

* * *

**C/C([O-])=C\C1CCC1**
→ C=C([O-])/C=C/CCC: reaction energy -41 ± 1 kJ/mol
→ [CH2-]/C(O)=C\C1CCC1: reaction energy 112 ± 1 kJ/mol
→ C/C(O)=[C-]\C1CCC1: reaction energy 157 ± 1 kJ/mol

* * *

**C=CC(=S)CC(=C)CN**
→ C=CC(S)CC(=C)C=N: reaction energy -8 ± 3 kJ/mol
→ C=C(C=[NH2+])C/C([S-])=C\C: reaction energy 120 ± 9 kJ/mol
→ C=C/C(S)=C/C(=C)CN: reaction energy -6 ± 3 kJ/mol

* * *

**C=C([O-])CC(F)(F)F**
→ C=C(O)[CH-]C(F)(F)F: reaction energy 77 ± 2 kJ/mol
→ C=C=O.[CH2-]C(F)(F)F: reaction energy 172 ± 2 kJ/mol
→ [CH-]=C(O)CC(F)(F)F: reaction energy 172 ± 2 kJ/mol
→ C=C([O-])C=C(F)F.F: reaction energy 57 ± 2 kJ/mol

* * *

**CC(C)/C=C(/[O-])Cc1ccccc1**
→ CC(C)/[C-]=C(/O)Cc1ccccc1: reaction energy 158 ± 2 kJ/mol

* * *

**COc1ccc(/C=C(\[O-])CC(=O)O)cc1**
→ COc1ccc(/C=C(O)/C=C(/[O-])O)cc1: reaction energy 14 ± 3 kJ/mol

* * *

**CC/N=C/CCS**
→ C=C.N=CCCS: reaction energy 106 ± 2 kJ/mol
→ C=C/C=N/CC.S: reaction energy 88 ± 2 kJ/mol
→ CCN1CCCS1: reaction energy 15 ± 2 kJ/mol
→ C/C=N/CC.C=S: reaction energy 115 ± 2 kJ/mol
→ SCCCN1CC1: reaction energy 86 ± 2 kJ/mol